Computed reactions, easiest found (gas phase, no zero-point energy; products apart; ±3 kJ/mol)

Reactions of CC(C)[C@]1(O)N[C@]1(N)Cl

| product | reaction energy (kJ/mol) | barrier (kJ/mol) | kind |
|---|---|---|---|
| CC(C)C(O)(Cl)C(=N)N | -93 | 87 |  |
| CC(C)C1(O)N=C1N.Cl | 72 | 128 | loss of hydrogen chloride |
| CC(C)C(=O)C(N)(N)Cl | -93 | 176 |  |
| CC(C)C(N)(O)C(=N)Cl | -56 | 177 |  |
| CC(C)C1=NC1(N)Cl.O | 91 | 281 | loss of water |
| CCC.NC1(Cl)NC1=O | 111 | 398 |  |